Lowest calculated barriers found (electronic energies, gas phase; products apart; closed-shell steps only; machine-learned potential)

From C=C(N)C(O)(O)CCC

| product | barrier (eV) | reaction energy (eV) | kind |
|---|---|---|---|
| C=C(N)C(=O)CCC.O | 1.83 ± 0.03 | 0.22 ± 0.03 | loss of water |
| CCCC(O)(O)C(C)=N | 2.88 ± 0.03 | -0.22 ± 0.03 | [1,3] hydrogen shift |
| C=C(N)/C(O)=C/CC.O | 3.01 ± 0.03 | 0.74 ± 0.03 | loss of water |

From FC1(F)SCC2=C1C(=S)N2

| product | barrier (eV) | reaction energy (eV) | kind |
|---|---|---|---|
| N=C1CSC(F)(F)C1=C=S | 0.50 ± 0.03 | -0.96 ± 0.03 | ring opening |
| F.FC1=C2C(=S)NC2=CS1 | 2.36 ± 0.03 | 0.16 ± 0.03 | loss of hydrogen fluoride |
| FC1(F)[S+]=CC2NC([S-])=C21 | 2.37 ± 0.03 | 1.51 ± 0.09 | [1,2] hydrogen shift |
| FC1(F)SCC2=C1C(S)=N2 | 2.62 ± 0.03 | 1.13 ± 0.03 | [1,3] hydrogen shift |

From CC/C=C(\N)C#N

| product | barrier (eV) | reaction energy (eV) | kind |
|---|---|---|---|
| C/C=C/[C-]([NH3+])C#N | 2.43 ± 0.02 | 1.95 ± 0.02 | [1,4] hydrogen shift |
| CCCC(=N)C#N | 3.11 ± 0.02 | 0.00 ± 0.02 | [1,3] hydrogen shift |

From FO[C@@H]1[C@@H]2N1[C@]2(F)Br

| product | barrier (eV) | reaction energy (eV) | kind |
|---|---|---|---|
| O=CN1[C@@H](F)[C@@]1(F)Br | 1.38 ± 0.09 | -4.51 ± 0.02 |  |

From N=CC1=N[C@@](O)(F)O[C@H]1Br

| product | barrier (eV) | reaction energy (eV) | kind |
|---|---|---|---|
| N=CC(Br)(C=O)/N=C(/O)F | 1.25 ± 0.03 | 0.49 ± 0.03 |  |
| F.N=CC1=NC(=O)OC1Br | 1.67 ± 0.03 | 0.06 ± 0.03 | loss of hydrogen fluoride |
| N=CC(=N)C(Br)OC(=O)F | 2.22 ± 0.03 | 0.10 ± 0.03 |  |
| N=Cc1nc(F)oc1Br.O | 3.14 ± 0.03 | 0.82 ± 0.03 | loss of water |

From COCC1CCCO1

| product | barrier (eV) | reaction energy (eV) | kind |
|---|---|---|---|
| CO/C=C/CCCO | 3.06 ± 0.01 | 0.34 ± 0.01 |  |
| COC1CCCOC1 | 3.55 ± 0.01 | -0.12 ± 0.01 |  |
| C=CCC(O)COC | 3.65 ± 0.01 | 0.35 ± 0.01 |  |
| COC/C=C/CCO | 3.69 ± 0.01 | 0.43 ± 0.01 |  |
| COCCCCC=O | 3.81 ± 0.09 | -0.07 ± 0.01 |  |
| COC/C=C\CCO | 3.91 ± 0.01 | 0.44 ± 0.01 |  |
| COC1CCCCO1 | 4.23 ± 0.01 | -0.50 ± 0.01 |  |
| C.C1C[C@@H]2OC[C@H]1O2 | 4.34 ± 0.09 | -0.09 ± 0.01 | loss of methane |

From O=C1[C@]2(Br)C[C@]12F

| product | barrier (eV) | reaction energy (eV) | kind |
|---|---|---|---|
| O=C(Br)C1=C(F)C1 | 1.71 ± 0.02 | -0.07 ± 0.02 |  |
| FC1=C(Br)C1.[C-]#[O+] | 1.72 ± 0.02 | 0.50 ± 0.02 | retro-[2+1] cycloaddition |
| C=C(F)C(Br)=C=O | 1.77 ± 0.02 | -1.19 ± 0.02 |  |
| C=C(Br)C(F)=C=O | 1.87 ± 0.02 | -0.80 ± 0.02 |  |

From N=C=C=C1NCC1=N

| product | barrier (eV) | reaction energy (eV) | kind |
|---|---|---|---|
| N#CCNC#CC=N | 1.86 ± 0.02 | -0.54 ± 0.02 |  |
| C=N.N=C=C=C=C=N | 2.95 ± 0.09 | 1.81 ± 0.03 | retro-[2+2] cycloaddition |
| N#C/C=C1/NCC1=N | 3.00 ± 0.03 | -1.57 ± 0.02 |  |
| N#CCNC=C=C=N | 3.54 ± 0.02 | -0.75 ± 0.02 |  |